Easiest reactions found, calculated (gas phase, no zero-point energy; relative to separate molecules; products apart, ions in contact; closed-shell steps only)

**C=CC1=NOC1.CC(O)NPN**
  C/C=C1/CON1P(N)NC(C)O   reaction energy -113 ± 4 kJ/mol; barrier 144 ± 9 kJ/mol

**NC(S)(CCl)C(=S)CC=O**
  [NH3+]C([S-])(CCl)C(=S)CC=O   reaction energy 35 ± 3 kJ/mol; barrier 112 ± 3 kJ/mol
  O[C@@H]1CC(=S)[C@](S)(CCl)N1   reaction energy -35 ± 3 kJ/mol; barrier 145 ± 3 kJ/mol
  N[C@@]1(CCl)S[C@H](O)CC1=S   reaction energy -49 ± 3 kJ/mol; barrier 166 ± 3 kJ/mol
  N/C(=C\Cl)C(=S)CC=O.S   reaction energy 45 ± 3 kJ/mol; barrier 195 ± 3 kJ/mol
  O=CC[C@@]1(S)N[C@]1(S)CCl   reaction energy 60 ± 3 kJ/mol; barrier 200 ± 3 kJ/mol
  NC(S)(CCl)C(=S)/C=C/O   reaction energy 16 ± 3 kJ/mol; barrier 269 ± 3 kJ/mol
  NC(S)(CCl)C1=CCOS1   reaction energy 58 ± 3 kJ/mol; barrier 306 ± 9 kJ/mol

**C1=NN[SiH2]C1**
  C1C[SiH-][NH+]=N1   reaction energy 146 ± 2 kJ/mol; barrier 219 ± 2 kJ/mol
  C1=C[SiH2][NH2+][N-]1   reaction energy 133 ± 2 kJ/mol; barrier 234 ± 2 kJ/mol
  N=N/C=C\[SiH3]   reaction energy 169 ± 1 kJ/mol; barrier 294 ± 2 kJ/mol
  [C]1C[SiH2]NN1   reaction energy 169 ± 1 kJ/mol; barrier 319 ± 1 kJ/mol
  [C-]#[N+]N[SiH2]C   reaction energy 107 ± 2 kJ/mol; barrier 335 ± 2 kJ/mol

**CO[O+](C)CO**
  C=O.CO[OH+]C   reaction energy 13 ± 1 kJ/mol; barrier 53 ± 1 kJ/mol
  C=O.COC[OH2+]   reaction energy -236 ± 1 kJ/mol; barrier 153 ± 2 kJ/mol
  C[O+](CO)CO   reaction energy -265 ± 1 kJ/mol; barrier 157 ± 1 kJ/mol
  C=O.C[OH+]CO   reaction energy -253 ± 1 kJ/mol; barrier 187 ± 8 kJ/mol
  C.C=[O+]OCO   reaction energy 71 ± 1 kJ/mol; barrier 245 ± 1 kJ/mol
  C.CO/[O+]=C/O   reaction energy -23 ± 1 kJ/mol; barrier 266 ± 1 kJ/mol